[4+2] cycloaddition, calculated reaction energy (electronic energies, gas phase; relative to separate molecules; ±0.8 kcal/mol)

reaction energy in kcal/mol
C/C(=C\F)N=N.FC#CCl | CC1=NNC(F)=C(Cl)C1F | -97
C=CCNCS.S=C1COC1=S | SCNCC1CSC2=C(OC2)S1 | -22
C=C1CC1=S.OC1=C(O)NC1 | O[C@@]12CC3=C(C3)S[C@]1(O)CN2 | -40
ClCOc1cnn[nH]1.S=CCCOCl | ClCO[C@@]12C=NN(N1)[C@H](CCOCl)S2 | 7
C=CC(=O)CO.Fc1cncs1 | O=C(CO)[C@@H]1C[C@H]2N=C[C@]1(F)S2 | -12
C=NC1[BH-]2C=[N+]21.S=C1OC=C1Cl | ClC1=C2OC1CN(C1[BH-]3C=[N+]31)S2 | 10
C#CC(=C)SN.C=NC(N)(F)Cl | NSC1=C=CCN(C(N)(F)Cl)C1 | -15
C=C=C(P)C=C.CC(=C=N)CO | C=C1C(=N)C(C)(CO)CC=C1P | -72
N#CC(=S)SN.SC#CCOCl | NSC1=C=NC(COCl)=C(S)S1 | -5
C=CC(=O)CO.Fc1cncs1 | OCC1=CC[C@@H]2N=CS[C@]2(F)O1 | -20
C=CC(=O)CO.Fc1cncs1 | OCC1=CC[C@@]2(F)SC=N[C@H]2O1 | -17
C=C(Cl)C(C)F.CCc1c[nH]nn1 | CCC1=NN2C[C@@](Cl)([C@@H](C)F)[C@H]1N2 | 7